[4+2] cycloaddition, calculated (gas phase, no zero-point energy; relative to the pair in contact; ±4 kJ/mol)

(reaction energy, barrier; kJ/mol)
- CC#[O+].FCCc1ccccc1 → CC1=[O+][C@@H]2C=C[C@@]1(CCF)C=C2: 34, 85
- C=[O+]C.FCc1ccc(Cl)cc1 → C[O+]1C[C@H]2C=C(CF)[C@@H]1C=C2Cl: 53, 63
- CC#[O+].FCCc1ccccc1 → CC1=[O+][C@H]2C=C[C@@H]1C(CCF)=C2: 16, 56
- N#Cc1ccc(CF)cc1.O=[N+]=O → N#CC1=C[C@H]2C(CF)=C[C@@H]1O[N+]2=O: 5, 49
- C=[NH2+].FCCc1ccccc1 → FCCC1=C[C@H]2C=C[C@@H]1C[NH2+]2: 47, 129
- C=[NH2+].FCCc1ccccc1 → FCCC1=C[C@H]2C=C[C@@H]1[NH2+]C2: 39, 102